[R]CN=C(C)OC ([1,3] shift of a group): calculated barriers against R (gas phase, no zero-point energy; closed-shell steps only; lowest routes found; from a machine-learned potential, ±0.6 kcal/mol)

R = trifluoromethoxy: CO/C(C)=N/COC(F)(F)F → CC(=O)N(C)COC(F)(F)F

R,barrier / kcal/mol,reaction energy / kcal/mol
trifluoromethoxy,54.0,-17.7
acetoxy,54.6,-17.0
methylthio,54.8,-17.7
H,55.1,-17.1
ethyl,55.2,-17.0
methoxymethyl,55.2,-17.1
methyl,55.6,-17.1
silyl,55.8,-18.3
cyano,56.1,-16.1
dimethylphosphino,56.4,-16.5
2-oxopropyl,56.8,-18.0